[1,2] hydrogen shift, calculated barrier (electronic energies, gas phase; closed-shell steps only; machine-learned potential, ±0.6 kcal/mol)

barrier in kcal/mol
B1CSNP1 → [BH2-]1C=[S+]NP1: 22
CC/C(=C\SC)C[SiH3] → CCC([C]SC)C[SiH3]: 65
CC(C#CF)/C=C/O → CC(=C/[C]F)/C=C/O: 57
C/N=c1\cc[nH][nH]1 → C[N-]C1=CCN=[NH+]1: 51
CC(=O)/C=C(C)/N=N\[SiH2]O → C/C([O-])=C/C(C)=N/[NH+]=[SiH]\O: 50
NCC(O)C#CF → NC/C(O)=C/[C]F: 57
O=CC1=NCN=CC1=O → O=CC1=C([O-])C=[N+]=CN1: 46
CNCC1=COC1 → CNCC1C=[O+][CH-]1: 66
CN/N=C\C(C)=O → CN[NH+]=C=C(C)[O-]: 83
CCN1CN=C(OC)C1 → CC[NH+]1C=N[C-](OC)C1: 77
S=C=C=C1C=CCS1 → [S-]C#CC1=CCC=[S+]1: 53
CC1(N)CCN(O)CC1=O → CC1(N)CC[NH+]([O-])CC1=O: 48